Calculated reactions, lowest barriers found (electronic energies, gas phase; products apart; closed-shell steps only; ±0.3 kcal/mol)

product, reaction energy, barrier (kcal/mol)

# C#CC(O)CC=O
C#CC=O.C=CO	25.7	40.4
C#C[C@@H]1C[C@@H](O)O1	12.2	54.3
O=C1CC=C(O)C1	-41.3	64.3
C=C=CO.C=C=O	21.6	64.5  (loss of ketene)
OC1CC=C=CO1	17.3	69.1
C#CC(O)/C=C\O	8.5	73.0  ([1,3] hydrogen shift)
C#CC=O.CC=O	16.4	94.8  (loss of acetaldehyde)

---

# C/C(F)=C\N
CC(F)C=N	-3.2	67.8  ([1,3] hydrogen shift)
C=C=CN.F	27.2	73.2  (loss of hydrogen fluoride)
CC1(F)CN1	9.1	76.7